Calculated start, saddle point and product (electronic energies, gas phase; machine-learned potential, ±3 kJ/mol)

COC(=N)/C=C(/C)N → CO/C(N)=C/C(C)=N ([1,5] hydrogen shift)

Start (Å)
C -0.7 -3.1 0.9
O -0.6 -2.1 -0.0
C -0.2 -0.8 0.4
N 0.1 -0.5 1.6
C -0.0 0.1 -0.7
C 0.3 1.4 -0.6
C 0.4 2.3 -1.8
N 0.7 1.9 0.6
H -1.0 -4.0 0.4
H -1.5 -2.8 1.7
H 0.2 -3.3 1.4
H -0.0 -1.3 2.2
H -0.3 -0.3 -1.7
H -0.3 3.1 -1.7
H 1.4 2.7 -1.9
H 0.2 1.7 -2.7
H 0.9 2.9 0.6
H 0.6 1.4 1.4

Saddle point (Å), 51 kJ/mol above the start
C -0.7 -3.0 1.0
O -0.6 -2.1 -0.1
C -0.2 -0.8 0.2
N 0.1 -0.4 1.5
C -0.1 0.1 -0.8
C 0.3 1.4 -0.6
C 0.4 2.3 -1.8
N 0.6 1.8 0.6
H -1.0 -3.9 0.6
H -1.4 -2.6 1.8
H 0.3 -3.1 1.5
H 0.0 -1.1 2.2
H -0.3 -0.3 -1.8
H -0.2 3.2 -1.7
H 1.5 2.7 -1.9
H 0.2 1.8 -2.7
H 0.9 2.8 0.7
H 0.4 0.8 1.4

Product (Å), 36 kJ/mol from the start
C -0.7 -3.0 1.0
O -0.6 -2.0 -0.1
C -0.2 -0.8 0.2
N 0.1 -0.5 1.5
C -0.1 0.1 -0.8
C 0.4 1.4 -0.6
C 0.4 2.3 -1.8
N 0.7 1.9 0.6
H -1.0 -3.9 0.5
H -1.4 -2.7 1.7
H 0.3 -3.2 1.5
H 0.0 -1.1 2.3
H -0.3 -0.3 -1.8
H -0.2 3.2 -1.7
H 1.5 2.7 -1.9
H 0.2 1.8 -2.7
H 0.9 2.9 0.5
H 0.4 0.5 1.6

Bond lengths, start to saddle to product (Å; atoms in order): N8-H18 1.01, 1.33, 1.79; N4-H18 1.95, 1.21, 1.03


COC(C)(C=O)NCSC → CO[C@@]1(C)[C@H](O)N1CSC

Start (Å)
C 1.8 -1.7 -0.6
O 0.7 -1.9 0.3
C 0.2 -0.7 0.9
C -1.0 -1.1 1.7
C 1.3 -0.2 1.9
O 1.5 1.0 2.1
N -0.0 0.4 -0.1
C -1.2 0.3 -0.9
S -1.0 1.1 -2.5
C -0.8 2.8 -1.9
H 1.5 -1.0 -1.4
H 2.1 -2.7 -0.9
H 2.6 -1.2 -0.1
H -0.7 -1.9 2.4
H -1.4 -0.3 2.2
H -1.8 -1.6 1.1
H 1.8 -1.0 2.4
H 0.1 1.3 0.4
H -2.1 0.7 -0.4
H -1.3 -0.8 -1.1
H -0.7 3.4 -2.8
H 0.1 2.9 -1.3
H -1.7 3.1 -1.3

Saddle point (Å), 267 kJ/mol above the start
C 1.4 -2.0 -0.5
O 0.3 -1.9 0.4
C 0.0 -0.7 1.0
C -1.1 -0.9 2.0
C 1.3 0.0 1.5
O 1.1 1.2 1.9
N -0.1 0.4 0.1
C -0.9 0.2 -1.1
S -0.3 1.0 -2.6
C -0.5 2.7 -1.9
H 1.3 -1.2 -1.3
H 1.2 -3.0 -1.0
H 2.3 -2.0 -0.0
H -0.8 -1.7 2.7
H -1.3 0.0 2.5
H -2.0 -1.3 1.5
H 2.3 -0.4 1.4
H 0.2 1.4 1.2
H -2.0 0.5 -0.9
H -0.9 -0.9 -1.4
H -0.3 3.4 -2.8
H 0.2 2.9 -1.1
H -1.5 2.9 -1.6

Product (Å), 77 kJ/mol from the start
C 1.1 -2.3 -0.3
O -0.1 -2.0 0.3
C -0.2 -0.8 0.9
C -0.9 -1.0 2.3
C 0.7 0.3 0.6
O 1.1 1.3 1.6
N -0.7 0.4 0.2
C -1.0 0.2 -1.3
S 0.2 1.1 -2.4
C -0.0 2.8 -1.8
H 1.3 -1.6 -1.2
H 1.1 -3.3 -0.7
H 2.0 -2.2 0.4
H -0.3 -1.6 2.9
H -1.1 -0.0 2.8
H -1.9 -1.5 2.1
H 1.5 0.2 -0.1
H 0.2 1.7 1.9
H -2.0 0.6 -1.5
H -0.9 -0.8 -1.6
H 0.6 3.4 -2.4
H 0.3 2.9 -0.8
H -1.1 3.0 -1.9

Changing bonds at start, saddle and product (Å; atoms numbered as listed): N7-H18 1.01, 1.54, 2.36; C5-N7 2.39, 2.00, 1.44; O6-H18 2.24, 1.10, 0.96